Computed activation energies (gas phase, electronic energies; closed-shell steps only; ±0.6 kcal/mol)

reactant: CC(C)(CO[B:1](O)[OH:2])[CH3:3]
product: CC1(C)CO[B:1](O)[CH2:3]1.[OH2:2]
bonds: broken B1–O2, C3–H4; formed B1–C3, O2–H4
barrier: 71.3 kcal/mol

reactant: CC(C)(C)[CH2:1][O:2][B:3](O)[OH:4]
product: CC(C)(C)[CH:1]=[O:2].O[B:3]=[O:4].[H:5][H:6]
bonds: broken C1–H5, O2–B3, O4–H6; formed H5–H6
barrier: 79.7 kcal/mol

reactant: CC(C)(C[O:1][B:2](O)O)[CH3:3]
product: CC(C)(C[OH:1])[CH2:3][B:2](O)O
bonds: broken O1–B2, C3–H4; formed O1–H4, B2–C3
barrier: 84.9 kcal/mol

reactant: C[C:3](C)([CH2:1][O:2]B(O)O)[CH3:4]
product: C[C:3](C)([CH2:1][CH3:4])[O:2]B(O)O
bonds: broken C1–O2, C3–C4; formed C1–C4, O2–C3
barrier: 88.5 kcal/mol

reactant: CC(C)(C)[CH2:1]O[B:2](O)[OH:3]
product: CC(C)(C)[CH:1]1O[B:2]1O.[OH2:3]
bonds: broken C1–H4, B2–O3; formed C1–B2, O3–H4
barrier: 93.6 kcal/mol

reactant: C[C:2](C)([CH2:1]OB(O)O)[CH3:3]
product: C[CH:2](C)[CH:1](OB(O)O)[CH3:3]
bonds: broken C1–H4, C2–C3; formed C1–C3, C2–H4
barrier: 126.7 kcal/mol

---

reactant: O[B:3](O)[O:2][CH2:1][F:4]
product: O[B:3](O)[F:4].[CH2:1]=[O:2]
bonds: broken C1–F4, O2–B3; formed B3–F4
barrier: 38.7 kcal/mol

reactant: O[B:3](O)[O:2][CH2:1]F
product: F[CH:1]=[O:2].O[BH:3]O
bonds: broken C1–H4, O2–B3; formed B3–H4
barrier: 73.5 kcal/mol

reactant: O[B:3]([O:2][CH2:1]F)[OH:4]
product: F[CH:1]=[O:2].O[B:3]=[O:4].[H:5][H:6]
bonds: broken C1–H5, O2–B3, O4–H6; formed H5–H6
barrier: 83.3 kcal/mol

---

reactant: O[B:3](O)[O:2][CH2:1][O:4]C(F)(F)F
product: O[B:3](O)[O:4]C(F)(F)F.[CH2:1]=[O:2]
bonds: broken C1–O4, O2–B3; formed B3–O4
barrier: 40.8 kcal/mol

reactant: OB(O)O[CH2:1][O:2][C:3](F)(F)[F:4]
product: F[C:3](F)=[O:2].OB(O)O[CH2:1][F:4]
bonds: broken C1–O2, C3–F4; formed C1–F4
barrier: 62.5 kcal/mol

reactant: O[B:3](O)[O:2][CH2:1]OC(F)(F)F
product: FC(F)(F)O[CH:1]=[O:2].O[BH:3]O
bonds: broken C1–H4, O2–B3; formed B3–H4
barrier: 77.6 kcal/mol